Calculated relative energies of isomers, kcal/mol (electronic energies, gas phase; best shapes found; machine-learned potential, ±0.6 kcal/mol)

CC(=O)C(S)(BF)CN < CC(=O)C(F)B(S)CN < CC1(O)NC[BH-]2[SH+]C21F < CC(=O)C1(F)[SH+][BH-]1CN
0.0, 13.0, 37.2, 42.8